[3,3] sigmatropic shift: 10 computed examples (gas phase, no zero-point energy; closed-shell steps only; machine-learned potential, ±0.03 eV)

(barrier, reaction energy; eV)
N#CC(O)Cc1cccs1 | C=C1SC=CC1N=C=CO | 2.87 | 2.46
CC(/C=C/N)OC#CSC#N | C/C=C\C(N)C(=C=O)SC#N | 0.32 | -1.38
C/C=C1/CCC(=S)CN1CC | C=C1CN(CC)C(=C)C(C)S1 | 1.69 | 0.07
CS(=O)CC(=O)/C=C/[SiH3] | [CH2-][S+](C)OC([SiH3])C=C=O | 2.39 | 1.84
C=C1OCC(=N)OC1C | C/C=C1/CNC(=O)CO1 | 2.24 | -0.68
CS(=O)(=O)CC(=O)/C=C\F | C=S(C)(=O)OC(F)C=C=O | 2.60 | 2.27
C=C(C)C(=C=CC)SC#N | CC=C=C=C(C)CN=C=S | 1.50 | 0.23
C#CCC(O)(C#N)Cc1cccs1 | C=C=CN=C=C(O)Cc1cccs1 | 2.41 | 1.59
CC(=O)O/C=C/C(=O)CS(C)=O | [CH2-][S+](C)OC(C=C=O)OC(C)=O | 2.05 | 1.42
C#CCC(C)(O)C#N | C=C=CN=C=C(C)O | 2.36 | 1.55